Isomers, calculated energies in kJ/mol (gas phase, electronic energies; best shapes found; from a machine-learned potential)

| isomer | energy |
|---|---|
| O=C1C=CSCO1 | 0 |
| O=C=CCSC=O | 62 ± 2 |
| O=C1OCC1C=S | 67 ± 2 |
| OC1=C=CSCO1 | 220 ± 2 |

---

| isomer | energy |
|---|---|
| CC/C(N)=C1/CC1=O | 0 |
| C=C(N)C1=C(OC)C1 | 122 ± 2 |
| COC1=CC/1=C(\C)N | 161 ± 2 |
| C=C(N)C(=C)[C]OC | 193 ± 2 |
| C=[O+][C-]1C/C1=C(/C)N | 293 ± 9 |
| [CH-]=C([NH3+])C1=C(OC)C1 | 416 ± 2 |

---

| isomer | energy |
|---|---|
| C=C1CCNC(F)(Cl)C1 | 0 |
| C=C1CCNC1(F)CCl | 8 ± 3 |
| FCC1=C(CCl)CCN1 | 23 ± 3 |
| C=C1CCNC1(Cl)CF | 24 ± 3 |
| C=NC(Cl)(CF)C(=C)C | 96 ± 3 |
| C=C1[CH-]C[NH2+]C1(Cl)CF | 276 ± 3 |

---

| isomer | energy |
|---|---|
| CCC1CCCC(=O)O1 | 0 |
| C/C=C/CCCC(=O)O | 26 ± 2 |
| CC/C=C/CCC(=O)O | 28 ± 2 |
| CC/C=C\CCC(=O)O | 30 ± 2 |
| C/C=C\CCCC(=O)O | 31 ± 2 |
| O=C1CCCC(O)CC1 | 41 ± 2 |
| CCC(=O)CCCC=O | 63 ± 2 |
| CCC1CCC=C(O)O1 | 73 ± 2 |
| CCC(O)CCC=C=O | 135 ± 2 |

---

| isomer | energy |
|---|---|
| C=C=NC1OC(=O)C(=O)N1O | 0 |
| C=NC(=C)OC(=O)C(=O)N=O | 130 ± 9 |
| C=C=NCOC(=O)C(=O)N=O | 145 ± 9 |

---

| isomer | energy |
|---|---|
| CCC(=O)C(CF)NN | 0 |
| C/C=C(/O)C(CF)NN | 56 ± 3 |
| CC[C@]1(O)[C@@H](CF)N1N | 78 ± 3 |
| CCC1(O)[C-](CF)N1[NH3+] | 307 ± 3 |